Calculated start, saddle point and product (electronic energies, gas phase; ±3 kJ/mol)

CC1(OC(=O)Br)CCCO1 → C=C1CCCO1.O=C(O)Br

19
reactant, positions in Å
C 1.419 0.606 -1.442
C 0.535 0.257 -0.278
O -0.430 1.381 -0.031
C -1.332 1.655 -0.945
O -1.528 1.141 -2.000
Br -2.407 3.126 -0.314
C -0.236 -1.049 -0.311
C -0.573 -1.251 1.166
C 0.572 -0.525 1.885
O 1.282 0.215 0.875
H 0.842 0.683 -2.358
H 1.919 1.551 -1.241
H 2.171 -0.172 -1.552
H 0.449 -1.818 -0.668
H -1.099 -1.019 -0.968
H -0.625 -2.301 1.439
H -1.529 -0.790 1.405
H 0.211 0.169 2.641
H 1.290 -1.205 2.337

19
transition state, 125 kJ/mol above the reactant
C 1.528 0.573 -1.265
C 1.055 -0.176 -0.167
O -0.506 2.386 -1.044
C -1.524 1.755 -1.374
O -1.701 0.660 -1.869
Br -3.216 2.775 -0.936
C -0.024 -1.197 -0.183
C -0.554 -1.120 1.249
C 0.669 -0.658 2.020
O 1.448 0.102 1.028
H 0.665 1.404 -1.243
H 2.471 1.082 -1.105
H 1.411 0.075 -2.220
H 0.447 -2.160 -0.405
H -0.752 -0.963 -0.957
H -0.934 -2.067 1.617
H -1.345 -0.374 1.306
H 0.477 0.026 2.837
H 1.312 -1.471 2.349

19
product, 51 kJ/mol relative to the reactant
C 1.653 0.511 -1.303
C 1.095 -0.213 -0.325
O -0.485 2.615 -0.903
C -1.700 2.151 -0.700
O -2.051 1.016 -0.631
Br -2.918 3.620 -0.512
C 0.168 -1.391 -0.444
C -0.475 -1.443 0.941
C 0.637 -0.883 1.813
O 1.316 0.077 0.982
H 0.123 1.842 -0.988
H 2.358 1.298 -1.079
H 1.463 0.247 -2.331
H 0.759 -2.289 -0.634
H -0.545 -1.263 -1.252
H -0.772 -2.444 1.241
H -1.343 -0.787 0.969
H 0.294 -0.359 2.699
H 1.354 -1.653 2.103

Bond lengths, start to saddle to product (Å; atoms in order): C1–H11 1.09, 1.20, 2.05; C2–O3 1.50, 3.13, 3.29; O3–H11 2.74, 1.54, 0.99


CNC(C)(S)SC → CNC(C)=S.CS (loss of methanethiol)

18
reactant, positions in Å
C -0.536 -0.504 -1.823
N -1.037 -0.336 -0.465
C -0.302 0.575 0.376
C -0.282 1.976 -0.216
S -1.254 0.545 1.940
S 1.472 0.141 0.659
C 1.307 -1.577 1.157
H -0.739 0.389 -2.409
H 0.539 -0.708 -1.861
H -1.072 -1.331 -2.281
H -1.111 -1.231 -0.002
H 0.295 1.996 -1.140
H 0.173 2.670 0.488
H -1.304 2.291 -0.416
H -0.285 1.074 2.695
H 0.585 -1.669 1.966
H 1.016 -2.206 0.317
H 2.283 -1.895 1.511

18
transition state, 122 kJ/mol above the reactant
C -1.354 0.015 -1.368
N -1.113 0.299 0.033
C 0.016 0.876 0.456
C 0.649 1.920 -0.414
S 0.240 0.971 2.203
S 1.811 -0.732 0.245
C 0.743 -2.091 0.754
H -2.263 -0.571 -1.454
H -0.512 -0.550 -1.781
H -1.476 0.934 -1.934
H -1.558 -0.297 0.714
H 1.647 2.136 -0.048
H 0.048 2.830 -0.332
H 0.705 1.613 -1.455
H 1.471 0.115 1.668
H 0.160 -1.784 1.626
H 0.074 -2.368 -0.060
H 1.346 -2.954 1.020

18
product, -10 kJ/mol relative to the reactant
C -1.344 0.348 -1.400
N -1.203 0.383 0.043
C -0.302 1.105 0.719
C 0.486 2.092 -0.091
S -0.083 0.906 2.348
S 1.934 -1.410 -0.309
C 0.837 -2.402 0.737
H -2.178 -0.300 -1.645
H -0.440 -0.044 -1.867
H -1.552 1.339 -1.796
H -1.713 -0.286 0.597
H 1.158 2.640 0.558
H -0.181 2.792 -0.597
H 1.062 1.568 -0.856
H 2.318 -0.559 0.649
H 0.232 -1.749 1.360
H 0.198 -2.976 0.069
H 1.407 -3.086 1.359

Changing bonds at start, saddle and product (Å; atoms numbered as listed): C3–S6 1.85, 2.42, 3.52; S5–H15 1.34, 1.59, 3.29; S6–H15 2.85, 1.69, 1.34